Isomers by computed energy, kcal/mol (gas phase, no zero-point energy; best shapes found; ±0.6 kcal/mol)

CC(=O)CCC(N)Cl  0.0
CC(=O)C(Cl)CCN  9.8
C[C@]1(ON)CC[C@@H]1Cl  56.3

---

CC1CCCPC1=O  0.0
COC1=PCCCC1  16.0
COC1=CCCCP1  20.6
C=P/C(=C\CC)OC  39.5
C[OH+]C1=CCCC[P-]1  82.9